Calculated reaction energies (electronic energies, gas phase; reactants and products apart; closed-shell steps only; from a machine-learned potential)

reaction, reaction energy (kJ/mol)
O=C1CC(S)C(=O)N1 >> O=C1C[C@@H]2S[C@]2(O)N1  93 ± 2
O=C1CC(S)C(=O)N1 >> O=C1N=C(O)CC1S  66 ± 2
O=C1CC(S)C(=O)N1 >> O=C1CC(S)C(O)=N1  70 ± 2
O=C1CC(S)C(=O)N1 >> O=C1N[C@@]2(O)C[C@@H]1S2  157 ± 2
O=C1CC(S)C(=O)N1 >> C=C(O)NC(=O)C=S  155 ± 2
O=C1CC(S)C(=O)N1 >> O=C1C=CC(=O)N1.S  89 ± 2
O=C1CC(S)C(=O)N1 >> O=C1NC(O)=CC1S  99 ± 2
O=C1CC(S)C(=O)N1 >> O=C1CC(S)=C(O)N1  77 ± 2
O=C1CC(S)C(=O)N1 >> NC(=O)C(S)C=C=O  139 ± 2
O=C1CC(S)C(=O)N1 >> CC(=O)NC(=O)C=S  105 ± 2
O=C1CC(S)C(=O)N1 >> CC(S)C(=O)N=C=O  72 ± 2
O=C(F)C=C=C(O)F >> O=C(F)C1=CC1(O)F  48 ± 2
O=C(F)C=C=C(O)F >> O=C(F)/C=C\C(=O)F  -151 ± 2
O=C(F)C=C=C(O)F >> F.O=C=C=CC(=O)F  23 ± 2
O=C(F)C=C=C(O)F >> F.O=C=C=C=C(O)F  173 ± 2
O=C(F)C=C=C(O)F >> C#CC(=O)F.O=CF  27 ± 2
O=C(F)C=C=C(O)F >> OC(F)=C=C=C(O)F  142 ± 2
CC(O)=C1CCCC1 >> CC(=O)C1=CCCC1.[H][H]  90 ± 1
CC(O)=C1CCCC1 >> CC(=O)C1CCCC1  -37 ± 1
CC(O)=C1CCCC1 >> C[C@]1(O)[C@@H]2CCC[C@@H]21  66 ± 1
CC(O)=C1CCCC1 >> C=C=C1CCCC1.O  127 ± 1
CC(O)=C1CCCC1 >> C=C(CCC)C(C)=O  15 ± 1
CC(O)=C1CCCC1 >> C=C(O)C(=C)CCC  64 ± 1
CC(O)=C1CCCC1 >> C.O=C=C1CCCC1  75 ± 1
CC(C)(OF)C(N)ON >> CC(C)=O.F.N=CON  -255 ± 3
CC(C)(OF)C(N)ON >> CO[C@@](C)(F)[C@H](N)ON  -291 ± 3
CO/N=C(\Cl)NO >> CON/C(Cl)=N/O  -1 ± 2
CO/N=C(\Cl)NO >> CON=C=NO.Cl  108 ± 2
CO/N=C(\Cl)NO >> CO/N=C(/O)NCl  -59 ± 2
CO/N=C(\Cl)NO >> COCl.N#CNO  95 ± 2
COC[NH2+][C-](Cl)Cl >> COCN[C]Cl.Cl  -55 ± 2
COC[NH2+][C-](Cl)Cl >> C=[NH+][C-](Cl)Cl.CO  10 ± 2
C=NS/C(C)=C(\C)C=C(N)N >> C=NSC(C)/C(C)=C\C(=N)N  -21 ± 3
CC(=O)OC1CC(=O)NC1=O >> CC(=O)O.O=C1C=CC(=O)N1  60 ± 3
CC(=O)OC1CC(=O)NC1=O >> CC(=O)OC1CC(O)=NC1=O  69 ± 3
CC(=O)OC1CC(=O)NC1=O >> CC(=O)OC1CC(=O)N=C1O  71 ± 3
CC(=O)OC1CC(=O)NC1=O >> C=C(O)OC1CC(=O)NC1=O  121 ± 3
CC(=O)OC1CC(=O)NC1=O >> C=C=O.O=C1CC(O)C(=O)N1  159 ± 3
CC(=O)OC1CC(=O)NC1=O >> CC(=O)OC1C=C(O)NC1=O  104 ± 3
CC(=O)OC1CC(=O)NC1=O >> CC(=O)OC(C)C(=O)N=C=O  65 ± 3
CC(=O)OC1CC(=O)NC1=O >> CC(=O)OC1=C(O)NC(=O)C1  95 ± 3
CC(=O)OC1CC(=O)NC1=O >> CC(=O)OC1CC(=O)OC1=N  78 ± 3
CC(=O)OC1CC(=O)NC1=O >> CC(=O)OC(=C=O)CC(N)=O  164 ± 3
CC(=O)OC1CC(=O)NC1=O >> C=C(OC(C)=O)C(=O)NC=O  115 ± 3
CC(=O)OC1CC(=O)NC1=O >> COC1CC(=O)NC1=O.[C-]#[O+]  118 ± 3
CC(=O)OC1CC(=O)NC1=O >> CC(=O)OCCC(=O)N=C=O  69 ± 3
CC(S)ON=S.CC1(Cl)C=C1N >> C[C@@H](S)ONS[C@H]1C(=N)[C@@]1(C)Cl  -101 ± 4
C=C(O)BCC.CC(O)(Cl)CN >> C=C(O)BOC(C)(Cl)CN.CC  -114 ± 4
CO/N=C/C1CP1 >> CO/N=C/C=C/P  7 ± 2
CO/N=C/C1CP1 >> C=[PH]=C/C=N/OC  143 ± 2
CO/N=C/C1CP1 >> C=P/C=C\NOC  50 ± 2
CC(O)/C(Br)=C(\N)F >> C/C=C(\Br)C(=N)F.O  11 ± 2
CC(O)/C(Br)=C(\N)F >> C/C=C(/Br)C(=N)F.O  26 ± 2
CC(O)/C(Br)=C(\N)F >> C[C@@H](O)[C@H](Br)C(=N)F  -42 ± 2
CC(O)/C(Br)=C(\N)F >> CC(O)C(Br)=C=N.F  90 ± 2
CC(O)/C(Br)=C(\N)F >> C[C@@H](O)[C@@H](Br)C(=N)F  -37 ± 2
CC(O)/C(Br)=C(\N)F >> C.N=C(F)/C(Br)=C/O  27 ± 2